[1,4] hydrogen shift, calculated (electronic energies, gas phase; closed-shell steps only)

barrier, reaction energy in kcal/mol
CC1(C)C=C(S)C(=C=C=S)N1 → CC1(C)C=C([S-])/C(=C/C#[S+])N1: 12.4 ± 0.8, +7.3 ± 0.8
C/C(N)=C(/O)P → C/C([NH3+])=C(/[O-])P: 27.8 ± 0.4, +26.4 ± 0.4
CC1=CC(SS)=CCO1 → CC1=CC(=S=S)CCO1: 28.2 ± 0.6, -5.8 ± 0.6
C=C(N)C(=S)CO → CC(=[NH2+])/C([S-])=C/O: 42.9 ± 0.5, -8.4 ± 0.5
CC=C=CN=O → CC#C/C=[NH+]/[O-]: 52.2 ± 0.8, -6.6 ± 0.4
NN=C=C1CC1 → N=N[C]C1CC1: 53.9 ± 0.5, -3.2 ± 0.4
C#CN(O)C(=C)/C(Cl)=C/Br → C=C=[N+]([O-])C(=C)/C(Cl)=C/Br: 55.4 ± 0.7, +4.2 ± 0.7
C=CCN=C=C(CCC)SC → C=C/C=N\[C]C(CCC)SC: 57.6 ± 0.8, +15.3 ± 0.8
N=C=NCC(=O)O → [NH2+]=C=N/C=C(\[O-])O: 71.2 ± 0.5, +24.5 ± 0.5
COC(=O)CN=C=N → CO/C([O-])=C/N=C=[NH2+]: 71.2 ± 0.6, +24.9 ± 0.6
CS(=O)(=O)CN=C=N → CS(=O)([O-])=C[N+]#CN: 72.5 ± 0.6, +28.5 ± 0.6
N=C=NCF → NC#[N+][CH-]F: 76.2 ± 0.4, +25.6 ± 0.3